Easiest reactions found, calculated (electronic energies, gas phase; products apart; closed-shell steps only; machine-learned potential)

Reactant: COCO[N+](=O)[O-]
Product: COC=O.O=NO
Barrier: 179 ± 2 kJ/mol
Reaction energy: -150 ± 2 kJ/mol

Reactant: COCO[N+](=O)[O-]
Product: C=O.CO[N+](=O)[O-]
Barrier: 216 ± 2 kJ/mol
Reaction energy: 59 ± 2 kJ/mol

Reactant: COCO[N+](=O)[O-]
Product: COCOON=O
Barrier: 235 ± 9 kJ/mol
Reaction energy: 121 ± 2 kJ/mol

Reactant: COCO[N+](=O)[O-]
Product: C=[O+][CH2-].O=[N+]([O-])O
Barrier: 268 ± 2 kJ/mol
Reaction energy: 293 ± 2 kJ/mol